Reactions found by calculation (gas phase, electronic energies; reactants and products apart; closed-shell steps only; from a machine-learned potential)

CS(=O)C[C:1]#[N:2].c1cc[cH:4]c([OH:3])c1>>CS(=O)C[C:1](=[NH:2])[CH:4]1C=CC=CC1=[O:3]
broken O3–H5; formed C1–C4, N2–H5
Ea = 30.5 ± 0.9 kcal/mol; ΔE = 8.9 ± 0.9 kcal/mol

CS([CH2:1]C#N)=[O:2].O[c:3]1cccc[cH:4]1>>C[S+]([CH-:1]C#N)[O:2][CH:4]1C=CC=C[CH:3]1O
broken C1–H5; formed O2–C4, H5–C3
Ea = 72.4 ± 0.9 kcal/mol; ΔE = 40.1 ± 0.9 kcal/mol

CSC1C[CH2:1][CH2:2][NH:3]C1>>CSC(C[CH:1]=[CH2:2])C[NH2:3]
broken C1–H4, C2–N3; formed N3–H4
Ea = 75.2 ± 0.6 kcal/mol; ΔE = 16.3 ± 0.6 kcal/mol

C[S:1][CH:2]1CNCC[CH2:3]1>>C1C[CH:3]=[CH:2]CN1.C[SH:1]
broken S1–C2, C3–H4; formed S1–H4
Ea = 77.2 ± 0.6 kcal/mol; ΔE = 23.9 ± 0.6 kcal/mol

CS[CH:1]1CCC[NH:2][CH2:3]1>>CS[CH2:1]CCC[N:2]=[CH2:3]
broken C1–C3, N2–H4; formed C1–H4
Ea = 109.5 ± 0.6 kcal/mol; ΔE = 17.1 ± 0.6 kcal/mol

CSC1C[CH2:1][CH2:2][NH:3]C1>>CSC(C[CH3:1])C[N:3]=[CH2:2]
broken C1–C2, N3–H4; formed C1–H4
Ea = 110.5 ± 0.6 kcal/mol; ΔE = 15.9 ± 0.6 kcal/mol

N#C[CH2:1][N+](=O)[O-:2]>>N#C/[CH:1]=[N+](\[O-])[OH:2]
broken C1–H3; formed O2–H3
Ea = 58.5 ± 0.4 kcal/mol; ΔE = 8.0 ± 0.4 kcal/mol

N#C[CH2:1][N+:2]([O-])=[O:3]>>N#C[CH2:1][O:3][N:2]=O
broken C1–N2; formed C1–O3
Ea = 66.4 ± 0.5 kcal/mol; ΔE = -0.9 ± 0.4 kcal/mol

O=[N+:2]([CH2:1]C#[N:4])[O-:3]>>O=[N:2][O:3][N:4]=C=[CH2:1]
broken C1–N2; formed O3–N4
Ea = 70.1 ± 0.5 kcal/mol; ΔE = 52.5 ± 0.4 kcal/mol

O=[N+]([O-])[CH2:1][C:2]#[N:3]>>O=[N+]([O-])[CH:1]1[CH:2]=[N:3]1
broken C1–H4; formed C1–N3, C2–H4
Ea = 83.6 ± 2.0 kcal/mol; ΔE = 34.1 ± 0.4 kcal/mol

N[OH:3].OCCC[C:1]#[N:2]>>N[O:3][C:1](CCCO)=[NH:2]
broken O3–H4; formed C1–O3, N2–H4
Ea = 51.6 ± 0.6 kcal/mol; ΔE = -8.9 ± 0.6 kcal/mol

OCCC[C:1]#[N:2].O[NH2:3]>>OCCC[C:1](=[NH:2])[NH:3]O
broken N3–H4; formed C1–N3, N2–H4
Ea = 55.7 ± 0.6 kcal/mol; ΔE = -10.3 ± 0.6 kcal/mol

OCCCC#[N:1].O[NH2:2]>>OCCC[C][NH:1][NH:2]O
broken N2–H3; formed N1–N2, N1–H3
Ea = 82.4 ± 0.6 kcal/mol; ΔE = 54.8 ± 0.6 kcal/mol